Lowest calculated barriers found (electronic energies, gas phase; products apart)

reaction, reaction energy, barrier (kcal/mol)
N#CC1(Br)CC=NCC1 >> Br.N#CC1=CC=NCC1  +13.5 ± 0.7  53.2 ± 0.7
N#CC1(Br)CC=NCC1 >> Br.N#CC1=CCN=CC1  +13.4 ± 0.7  54.8 ± 2.1
N#CC1(Br)CC=NCC1 >> C=C(Br)C#N.C=CN=C  +47.8 ± 0.6  67.6 ± 0.6
N#CC1(Br)CC=NCC1 >> Br[C@@]12[C]N[C@@H](C1)N=CC2  +35.9 ± 0.6  79.9 ± 2.1
N#CC1(Br)CC=NCC1 >> C=C/N=C\CC(Br)=C=N  +47.8 ± 0.6  80.1 ± 0.6
N#CC1(Br)CC=NCC1 >> N=C1[C@@H]2C[C@@]1(Br)CC=N2  +20.0 ± 0.6  80.5 ± 2.2
N#CC1(Br)CC=NCC1 >> [C-]#[N+]CCC(C)(Br)C#N  +16.9 ± 0.6  85.3 ± 0.6